Computed reactions, easiest found (electronic energies, gas phase; products apart; closed-shell steps only; from a machine-learned potential)

Reactant: C=C(O)/N=C1/OCC1=O
Product: OC1=NC2=C(CO2)OC1
Barrier: 41.6 ± 0.7 kcal/mol
Reaction energy: +20.6 ± 0.6 kcal/mol

Reactant: C=C(O)/N=C1/OCC1=O
Product: C=C1N=C2OCC2(O)O1
Barrier: 50.0 ± 0.6 kcal/mol
Reaction energy: +19.3 ± 0.6 kcal/mol

Reactant: C=C(O)/N=C1/OCC1=O
Product: O=C1N=C(O)CC12CO2
Barrier: 55.3 ± 0.7 kcal/mol
Reaction energy: -25.7 ± 0.6 kcal/mol

---

Reactant: CC[C@@](C)(P)[C@@H](C)CF
Product: C=C(C)C(C)(P)CC.F
Barrier: 61.8 ± 0.7 kcal/mol
Reaction energy: +8.5 ± 0.6 kcal/mol

Reactant: CC[C@@](C)(P)[C@@H](C)CF
Product: C=C(CC)C(C)CF.P
Barrier: 65.6 ± 0.7 kcal/mol
Reaction energy: +21.4 ± 0.6 kcal/mol

Reactant: CC[C@@](C)(P)[C@@H](C)CF
Product: C/C=C(/C)C(C)CF.P
Barrier: 68.8 ± 2.1 kcal/mol
Reaction energy: +21.7 ± 0.7 kcal/mol

Reactant: CC[C@@](C)(P)[C@@H](C)CF
Product: CCC(C)=P.CCCF
Barrier: 84.8 ± 0.6 kcal/mol
Reaction energy: +17.0 ± 0.6 kcal/mol

Reactant: CC[C@@](C)(P)[C@@H](C)CF
Product: CC.CC(=P)C(C)CF
Barrier: 85.8 ± 0.7 kcal/mol
Reaction energy: +17.3 ± 0.6 kcal/mol

Reactant: CC[C@@](C)(P)[C@@H](C)CF
Product: CC/C(C)=C(\C)CF.P
Barrier: 87.0 ± 0.6 kcal/mol
Reaction energy: +20.8 ± 0.7 kcal/mol

---

Reactant: NC1(N)COCC1=O
Product: NC1(N)CO[C@@H]2O[C@@H]21
Barrier: 59.0 ± 0.6 kcal/mol
Reaction energy: +19.3 ± 0.6 kcal/mol

Reactant: NC1(N)COCC1=O
Product: N.N=C1COCC1=O
Barrier: 59.2 ± 0.6 kcal/mol
Reaction energy: +17.2 ± 0.6 kcal/mol

Reactant: NC1(N)COCC1=O
Product: NC1([NH3+])[CH-]OCC1=O
Barrier: 76.8 ± 0.6 kcal/mol
Reaction energy: +74.2 ± 0.6 kcal/mol

Reactant: NC1(N)COCC1=O
Product: NC1(N)COC=C1O
Barrier: 76.8 ± 0.6 kcal/mol
Reaction energy: +10.2 ± 0.6 kcal/mol

Reactant: NC1(N)COCC1=O
Product: COCC(=O)C(=N)N
Barrier: 93.6 ± 0.6 kcal/mol
Reaction energy: +6.7 ± 0.6 kcal/mol

---

Reactant: C/C=C1\C=CC(Cl)CC1
Product: CC(Cl)C1=CC=CCC1
Barrier: 48.3 ± 0.6 kcal/mol
Reaction energy: +1.0 ± 0.6 kcal/mol